Calculated barriers (electronic energies, gas phase; closed-shell steps only)

# CP(C)c1ccc(S(C)=O)o1

| product | barrier (kcal/mol) |
|---|---|
| [CH2-][S+](O)c1ccc(P(C)C)o1 | 51.2 ± 0.8 |
| CP1CC12C=CC(S(C)=O)O2 | 75.8 ± 0.8 |
| C=S=O.CP(C)c1ccco1 | 84.0 ± 2.1 |
| CP(C)C(=O)C=C=CS(C)=O | 88.7 ± 0.8 |

---

# C#CCc1ccc(OC(C)=O)o1

| product | barrier (kcal/mol) |
|---|---|
| C#CCc1ccc(O)o1.C=C=O | 65.8 ± 0.5 |
| C#C[C@H]1[C@@H]2C=C(OC(C)=O)O[C@H]12 | 72.7 ± 0.5 |
| CC(=O)OC1=C[C@H]2C=C=C[C@@H]2O1 | 101.4 ± 0.5 |

---

# CCc1ccc(S)o1

| product | barrier (kcal/mol) |
|---|---|
| CCC(=O)/C=C\C=S | 46.9 ± 0.6 |
| CC/C(O)=C/C=C=S | 56.6 ± 0.6 |
| CCC1C=CC(=S)O1 | 74.7 ± 0.6 |
| C/C=C1/C=CC(S)O1 | 84.9 ± 0.6 |

---

# Sc1ccc(-c2ccco2)o1

| product | barrier (kcal/mol) |
|---|---|
| O=C(/C=C\C=S)c1ccco1 | 46.3 ± 0.8 |
| Sc1ccc(C2=CC[C]O2)o1 | 67.6 ± 0.8 |

---

# C[Si](C)(C)c1ccc(B(O)O)o1

| product | barrier (kcal/mol) |
|---|---|
| C[Si](C)(C)C1=CCC2(OB2O)O1 | 66.3 ± 0.8 |
| C[Si]1(C)C[C@]12C=C[C@H](B(O)O)O2 | 87.4 ± 0.9 |
| C=[Si](C)C.OB(O)c1ccco1 | 93.9 ± 0.9 |
| C[Si](C)(C)C(=O)C=C=CB(O)O | 93.9 ± 0.9 |
| C[Si](C)(C)C=C=CC(=O)B(O)O | 94.7 ± 0.9 |
| C[Si](C)(C)C#CCC(=O)B(O)O | 105.2 ± 0.8 |
| C[Si](C)(C)C(=O)CC#CB(O)O | 108.0 ± 0.8 |
| C[Si](C)(C)[C@]1(O)OB(O)C2=C[C@@H]21 | 120.5 ± 0.9 |

---

# CS(=O)c1ccc(CN)o1

| product | barrier (kcal/mol) |
|---|---|
| [CH2-][S+](O)c1ccc(CN)o1 | 51.1 ± 0.7 |
| CS(=O)C1=CCC2(CN2)O1 | 85.8 ± 0.7 |
| C=N.CS(=O)c1ccco1 | 89.5 ± 0.7 |
| CSC1=CC(C=O)(CN)O1 | 105.5 ± 0.8 |